Calculated reaction path (gas phase, no zero-point energy; ±0.03 eV)

C=C1CC(C)(F)N(CN)O1 → C=C1C=C(C)N(CN)O1.F (loss of hydrogen fluoride)

Start (Å)
C 0.54 2.94 0.82
C 0.52 1.67 0.42
C 1.18 0.47 1.04
C 0.39 -0.67 0.43
C 1.07 -2.01 0.36
F -0.77 -0.83 1.22
N 0.09 -0.15 -0.87
C -1.04 -0.69 -1.63
N -2.38 -0.46 -1.14
O -0.18 1.27 -0.68
H 0.02 3.70 0.26
H 1.08 3.21 1.71
H 1.12 0.46 2.13
H 2.22 0.40 0.73
H 1.33 -2.32 1.37
H 1.97 -1.95 -0.24
H 0.40 -2.75 -0.06
H -0.97 -0.27 -2.62
H -0.85 -1.76 -1.70
H -2.58 0.53 -1.13
H -2.47 -0.79 -0.19

Saddle point (Å), 1.42 eV above the start
C 0.97 3.00 0.36
C 0.70 1.71 0.21
C 1.16 0.49 0.91
C 0.77 -0.57 -0.01
C 1.10 -2.00 0.15
F -0.93 -0.67 1.83
N -0.05 -0.09 -0.89
C -1.29 -0.73 -1.43
N -2.38 -0.60 -0.53
O -0.20 1.30 -0.77
H 0.51 3.74 -0.26
H 1.64 3.31 1.15
H 0.29 0.14 1.66
H 2.15 0.48 1.35
H 0.96 -2.24 1.20
H 2.14 -2.16 -0.14
H 0.46 -2.64 -0.45
H -1.49 -0.26 -2.39
H -1.02 -1.77 -1.59
H -2.75 0.34 -0.56
H -2.07 -0.78 0.43

Product (Å), +0.16 eV from the start
C 0.76 3.02 0.45
C 0.67 1.73 0.12
C 1.16 0.54 0.77
C 0.86 -0.51 -0.02
C 1.16 -1.96 0.16
F -1.11 -0.72 2.37
N 0.24 -0.09 -1.19
C -1.05 -0.69 -1.57
N -2.14 -0.53 -0.66
O 0.03 1.33 -1.04
H 0.34 3.80 -0.17
H 1.27 3.29 1.36
H -0.46 -0.25 1.89
H 1.76 0.52 1.67
H 1.72 -2.11 1.07
H 1.73 -2.34 -0.69
H 0.24 -2.54 0.23
H -1.32 -0.24 -2.52
H -0.84 -1.74 -1.74
H -2.37 0.44 -0.51
H -1.97 -0.95 0.25

Bond lengths, start to saddle to product (Å; atoms in order): C3–H13 1.09, 1.20, 2.12; C4–F6 1.42, 2.50, 3.11; F6–H13 2.47, 1.47, 0.93


C=C/C(Cl)=C\CC → C/C=C/C(Cl)=C\C ([1,5] hydrogen shift)

Start (Å)
C 2.12 -0.78 0.98
C 2.09 0.18 0.05
C 1.10 0.25 -1.03
Cl 1.81 0.67 -2.58
C -0.22 0.05 -0.96
C -1.00 -0.24 0.28
C -2.28 0.60 0.34
H 1.42 -1.60 0.97
H 2.88 -0.77 1.75
H 2.85 0.95 0.04
H -0.78 0.15 -1.88
H -0.39 -0.07 1.16
H -1.27 -1.30 0.29
H -2.85 0.35 1.23
H -2.04 1.66 0.37
H -2.91 0.42 -0.53

Saddle point (Å), 1.58 eV above the start
C 1.51 -0.56 1.09
C 2.02 -0.03 -0.11
C 1.19 0.20 -1.21
Cl 1.90 0.87 -2.65
C -0.19 0.27 -1.07
C -0.86 -0.22 0.08
C -2.22 0.35 0.40
H 1.08 -1.55 1.09
H 2.10 -0.36 1.98
H 2.99 0.45 -0.13
H -0.71 0.94 -1.74
H 0.20 -0.04 1.00
H -0.78 -1.28 0.27
H -2.47 0.18 1.45
H -2.25 1.42 0.21
H -2.99 -0.12 -0.20

Product (Å), -0.14 eV from the start
C 1.67 -0.49 1.39
C 2.04 -0.11 -0.01
C 1.20 0.42 -0.92
Cl 1.85 0.87 -2.48
C -0.23 0.70 -0.78
C -1.11 -0.15 -0.25
C -2.57 0.14 -0.11
H 1.56 -1.57 1.49
H 2.47 -0.18 2.07
H 3.06 -0.26 -0.32
H -0.56 1.65 -1.18
H 0.74 -0.02 1.70
H -0.76 -1.12 0.08
H -2.86 0.11 0.94
H -2.81 1.13 -0.50
H -3.17 -0.60 -0.63

Bond lengths, start to saddle to product (Å; atoms in order): C6–H12 1.09, 1.41, 2.70; C1–H12 2.62, 1.42, 1.09


[NH2+]=C(Cc1ccc([N+](=O)[O-])cc1)O[B-](F)(F)F → [NH2+]=C(Cc1ccc(ON=O)cc1)O[B-](F)(F)F ([1,2] shift of a group)

Start (Å)
C 1.54 -0.70 0.65
C 2.06 0.21 -0.43
O 2.19 -0.27 -1.58
N 2.33 1.47 -0.13
C 0.04 -0.59 0.76
C -0.77 -0.65 -0.39
C -2.15 -0.56 -0.28
C -2.70 -0.41 0.98
N -4.17 -0.32 1.11
O -4.82 -0.39 0.08
O -4.63 -0.17 2.23
C -1.94 -0.34 2.13
C -0.56 -0.43 2.01
H 1.83 -1.71 0.38
H 2.00 -0.44 1.60
H 2.17 1.81 0.80
H 2.69 2.08 -0.85
H -0.32 -0.76 -1.36
H -2.79 -0.60 -1.14
H -2.41 -0.23 3.09
H 0.06 -0.38 2.89
B 2.40 0.65 -2.88
F 1.20 1.29 -3.03
F 2.72 -0.22 -3.85
F 3.41 1.53 -2.55

Saddle point (Å), 2.79 eV above the start
C 1.51 -0.75 0.64
C 2.09 0.12 -0.43
O 2.22 -0.38 -1.58
N 2.41 1.36 -0.14
C 0.00 -0.58 0.72
C -0.77 -0.29 -0.42
C -2.14 -0.17 -0.34
C -2.73 -0.34 0.90
N -4.28 0.26 1.16
O -4.36 -1.04 0.91
O -4.95 0.75 2.03
C -2.03 -0.63 2.05
C -0.64 -0.74 1.94
H 1.76 -1.78 0.39
H 1.95 -0.51 1.60
H 2.25 1.72 0.78
H 2.81 1.95 -0.87
H -0.29 -0.15 -1.38
H -2.74 0.06 -1.21
H -2.53 -0.75 3.00
H -0.06 -0.96 2.83
B 2.45 0.51 -2.88
F 1.25 1.17 -3.04
F 2.75 -0.37 -3.85
F 3.47 1.39 -2.58

Product (Å), +0.04 eV from the start
C 1.55 -0.95 0.51
C 2.08 0.00 -0.52
O 2.23 -0.42 -1.70
N 2.31 1.25 -0.17
C 0.07 -0.73 0.75
C -0.78 -0.37 -0.30
C -2.14 -0.19 -0.07
C -2.64 -0.37 1.21
N -4.50 1.04 0.90
O -3.99 -0.23 1.48
O -5.64 1.13 1.10
C -1.81 -0.73 2.26
C -0.46 -0.92 2.02
H 1.74 -1.96 0.13
H 2.10 -0.82 1.44
H 2.12 1.55 0.76
H 2.66 1.90 -0.87
H -0.39 -0.22 -1.30
H -2.80 0.07 -0.88
H -2.23 -0.87 3.25
H 0.19 -1.20 2.84
B 2.40 0.55 -2.95
F 1.18 1.16 -3.07
F 2.74 -0.26 -3.97
F 3.38 1.46 -2.60

Bond lengths, start to saddle to product (Å; atoms in order): C8–N9 1.47, 1.68, 2.35; C8–O10 2.30, 1.77, 1.38